Computed reactions, easiest found (gas phase, electronic energies; products apart; from a machine-learned potential)

{
 "reactant": "C=Nc1c(C)s[nH]c1=O",
 "reactions_ev": [
  {
   "product": "C=Nc1c(O)nsc1C",
   "reaction_energy": -0.08,
   "barrier": 1.84,
   "error": 0.03,
   "type": "[1,3] hydrogen shift"
  },
  {
   "product": "C#[N+]C1=C([O-])NSC1C",
   "reaction_energy": 1.72,
   "barrier": 3.04,
   "error": 0.03,
   "type": "[1,4] hydrogen shift"
  },
  {
   "product": "C=NC1C([O-])=N[S+]=C1C",
   "reaction_energy": 1.35,
   "barrier": 3.06,
   "error": 0.03,
   "type": "hydrogen shift"
  },
  {
   "product": "C=NC1(C(C)=S)NC1=O",
   "reaction_energy": 1.89,
   "barrier": 3.07,
   "error": 0.09,
   "type": "[1,3] shift of a group"
  },
  {
   "product": "C=NC1=C([O-])[NH2+]SC1=C",
   "reaction_energy": 1.86,
   "barrier": 4.41,
   "error": 0.03,
   "type": "[1,4] hydrogen shift"
  }
 ]
}


{
 "reactant": "N=CC(N)(O)N(N=O)NO",
 "reactions_ev": [
  {
   "product": "N=CC(N)(O)/N=N/O.N=O",
   "reaction_energy": 0.57,
   "barrier": 1.27,
   "error": 0.03
  },
  {
   "product": "N=CC(=N)N(N=O)NO.O",
   "reaction_energy": 0.64,
   "barrier": 2.66,
   "error": 0.03,
   "type": "loss of water"
  }
 ]
}